Computed reactions and their energies (gas phase, no zero-point energy; products apart; ±0.6 kcal/mol)

product, reaction energy (kcal/mol)

C/C=C(/S)C1=CNC1
C=C(C=N)/C(S)=C\C	-15  (ring opening)
C=CC(S)=C1CNC1	1  ([1,5] hydrogen shift)
CCC(=S)C1=CNC1	-7  ([1,3] hydrogen shift)

C/C(=C\N)C(=N)/C(S)=C(/C)Br
CC1=C(N)C(=S)[C@](C)(Br)[C@@H]1N	-24

O=CC1=C(Cl)CO1
C=C(Cl)C(=O)C=O	-24  (ring opening)
C=O.O=CC#CCl	27  (retro-[2+2] cycloaddition)
O=C/C(Cl)=C1/CO1	3

C#C[C@]1(OC)N=C[C@@H]2OC=C21
C#CC1(OC)N=CC=C1C=O	-44  (ring opening)
C=C=C1N=CC2OC=C12.C=O	8  (loss of formaldehyde)
C#CC(C#C)(/N=C\C=O)OC	3